Hydrogen shift, carried by another molecule, calculated (gas phase, no zero-point energy; relative to separate molecules; products apart, ions in contact; closed-shell steps only; from a machine-learned potential, ±0.7 kcal/mol)

(reaction energy; kcal/mol)
NN.O=C(O)CBr → NN.OC(O)=CBr: +22.1
CN.CS(=O)(=O)CC(=O)O → CN.CS(=O)(=O)C=C(O)O: +12.7
CC(=O)NCC(=O)O.CN(C)C → CC(=O)N/C=C(\[O-])O.C[NH+](C)C: +19.1
C#[N+][O-].O=C(O)C[N+](=O)[O-] → O=C(O)C[N+](=O)[O-].[C-]#[N+]O: +14.7
C#[N+][O-].O=C(O)CCCl → O=C(O)CCCl.[C-]#[N+]O: +14.7
C#[N+][O-].O=C(O)CCO → O=C(O)CCO.[C-]#[N+]O: +14.7